Isomers, calculated energies in kcal/mol (gas phase, no zero-point energy; best shapes found; from a machine-learned potential)

isomer,energy
C#CPCc1ccc(OC)cc1,0.0
COc1ccc(CP2=CC=2)cc1,3.3 ± 0.8
C=C1C=CC(OC)=CC1C=C=P,27.4 ± 0.8
COC1=C[C@@H]2C=C=PC[C@H]2C=C1,36.8 ± 0.8

isomer,energy
C/C([SiH3])=C\C=S,0.0
C=C([SiH3])/C=C\S,4.5 ± 0.4
CC(=[SiH2])/C=C\S,20.3 ± 0.4

isomer,energy
C#CC(=C)C(=N)C(=O)O,0.0
C=C=C1CN=C1C(=O)O,10.8 ± 0.6
C#CC1=C(C(=O)O)NC1,12.6 ± 0.6
C=C=C1C[NH+]=C1C(=O)[O-],29.4 ± 0.6
C#CC1=CNC1=C(O)O,41.2 ± 0.6
O=C=C1NCC1=C=CO,45.7 ± 0.6
OC1=C2NCC2=C=CO1,55.7 ± 0.7

isomer,energy
CC[C@H](O)[C@@H](C=O)OC,0.0
CC[C@@H]1O[C@@H](O)[C@H]1OC,7.4 ± 0.4
CCC(O)/C(=C/O)OC,7.4 ± 0.4

isomer,energy
C[O+]1CC=CC1O,0.0
C/[O+]=C/C/C=C\O,0.5 ± 0.3
COC/C=C\C=[OH+],2.3 ± 0.3
COCC1C=C[OH+]1,34.0 ± 0.3

isomer,energy
C=C1CPCC12CO2,0.0
C#CCPCC(C)=O,4.1 ± 0.6
C#CCPCCC=O,13.2 ± 0.6
C#CCPOCC=C,19.7 ± 0.6
C#CCP/C=C/CO,24.5 ± 0.6
C#CCPCC1CO1,34.6 ± 0.6